Calculated barriers (gas phase, electronic energies; machine-learned potential)

Reactant: CC1NC=C1N
Product: C/C=C(\N)C=N
Barrier: 28.5 ± 0.4 kcal/mol

Reactant: CC1NC=C1N
Product: CC1=[NH+][CH-]C1N
Barrier: 57.1 ± 0.4 kcal/mol

Reactant: CC1NC=C1N
Product: CC1NCC1=N
Barrier: 80.1 ± 0.4 kcal/mol

Reactant: CC1NC=C1N
Product: C=C[C-]([NH3+])C=N
Barrier: 85.4 ± 0.4 kcal/mol

Reactant: CC1NC=C1N
Product: CCNC=C=N
Barrier: 93.0 ± 0.4 kcal/mol

Reactant: CO[C@@]12ON[C@@H]1O2
Product: CO/C([O-])=C\[NH+]=O
Barrier: 9.8 ± 0.5 kcal/mol

Reactant: CO[C@@]12ON[C@@H]1O2
Product: COC(=O)OC=N
Barrier: 29.1 ± 2.1 kcal/mol

Reactant: CO[C@@]12ON[C@@H]1O2
Product: COC1(O)C=NO1
Barrier: 50.3 ± 0.5 kcal/mol

Reactant: CS(=O)C/N=C/c1ccncc1
Product: C[S+](O)/C=N/C=C1C=C[N-]C=C1
Barrier: 45.5 ± 0.8 kcal/mol

Reactant: CS(=O)C/N=C/c1ccncc1
Product: [CH2-][S+]1CNC(c2ccncc2)O1
Barrier: 49.3 ± 0.8 kcal/mol